Calculated reaction path (electronic energies, gas phase; machine-learned potential, ±0.6 kcal/mol)

CCOC(C)CCBr → Br.C=CC(C)OCC (loss of hydrogen bromide)

Start (Å)
C -2.4 -0.6 -1.5
C -1.7 -0.4 -0.2
O -0.4 0.1 -0.4
C 0.4 0.3 0.7
C 0.0 1.5 1.5
C 1.8 0.4 0.2
C 2.3 -0.8 -0.6
Br 2.3 -2.4 0.5
H -1.8 -1.3 -2.1
H -3.3 -1.0 -1.4
H -2.4 0.3 -2.1
H -1.6 -1.3 0.4
H -2.3 0.3 0.4
H 0.3 -0.6 1.4
H -1.0 1.5 1.9
H 0.1 2.4 0.9
H 0.6 1.7 2.4
H 2.5 0.5 1.1
H 1.9 1.3 -0.4
H 1.6 -1.0 -1.4
H 3.3 -0.7 -0.9

Saddle point (Å), 60 kcal/mol above the start
C -2.5 -0.3 -1.7
C -1.8 -0.1 -0.3
O -0.5 0.2 -0.6
C 0.3 0.2 0.6
C 0.1 1.4 1.5
C 1.8 0.2 0.1
C 2.2 -0.8 -0.6
Br 3.4 -2.1 1.5
H -2.0 -1.0 -2.3
H -3.6 -0.5 -1.5
H -2.5 0.7 -2.2
H -1.8 -1.1 0.2
H -2.3 0.6 0.3
H 0.2 -0.7 1.1
H -1.0 1.4 1.9
H 0.2 2.4 0.9
H 0.7 1.4 2.3
H 2.4 -0.4 0.9
H 2.3 1.2 0.0
H 1.6 -1.7 -0.7
H 3.2 -0.8 -1.1

Product (Å), +21 kcal/mol from the start
C -2.8 0.6 -1.7
C -2.0 0.1 -0.6
O -0.6 0.4 -0.8
C 0.2 -0.1 0.2
C 0.1 0.7 1.5
C 1.6 -0.0 -0.3
C 2.4 -1.1 -0.5
Br 3.9 -0.6 2.9
H -2.4 0.2 -2.7
H -3.8 0.3 -1.6
H -2.7 1.7 -1.8
H -2.1 -1.0 -0.5
H -2.4 0.5 0.4
H -0.0 -1.2 0.4
H -0.9 0.6 2.0
H 0.4 1.7 1.4
H 0.8 0.3 2.3
H 3.3 -0.6 1.6
H 1.9 1.0 -0.6
H 2.1 -2.1 -0.2
H 3.4 -1.0 -0.9

Changing bonds at start, saddle and product (Å; atoms numbered as listed): C6–H18 1.09, 1.26, 2.64; C7–Br8 1.95, 2.74, 3.76; Br8–H18 3.03, 1.97, 1.42